Calculated reaction energies (electronic energies, gas phase; products apart; closed-shell steps only; machine-learned potential, ±0.5 kcal/mol)

Reactant: CCCC#CSC
Product: C=C.C=C=CSC
Reaction energy: 26.9 kcal/mol

Reactant: CCCC#CSC
Product: CCCC(C)=C=S
Reaction energy: -13.9 kcal/mol

Reactant: CCCC#CSC
Product: C=[S+]/[C-]=C/CCC
Reaction energy: 38.0 kcal/mol